Computed reactions and their energies (electronic energies, gas phase; reactants and products apart; closed-shell steps only; ±0.6 kcal/mol)

reaction, reaction energy (kcal/mol)
CCN(O)CCP >> C/C=N/CCP.O  -25
CCN(O)CCP >> C/C=N\CCP.O  -21
CCN(O)CCP >> CCN(CC)OP  -6
CCN(O)CCP >> CCN(CO)CP  -24
C=CC(CC)C(C)(C)N >> C/C=C/CC.CC(C)=N  13
C=CC(CC)C(C)(C)N >> C/C=C/C(C)(C)N.C=C  24
C=CC(CC)C(C)(C)N >> C=CC(CC)C(=C)C.N  16
C=CC(CC)C(C)(C)N >> C.C=CC(CC)C(C)=N  13
C=CC(CC)C(C)(C)N >> C=CCCC.CC(C)=N  15
C=CC(CC)C(C)(C)N >> CCC1CCNC1(C)C  -11
C=CC(CC)C(C)(C)N >> C.C=CC(CC)C(=C)N  18
N#CC1=CCS1.NC1C/C1=C/Cl >> N=C=C1SC[C@H]1N[C@@H]1C/C1=C/Cl  5
CCC(C)(C)/C(N)=C(/N)Br >> Br.CCC(C)(C)C(N)=C=N  26
CCC(C)(C)/C(N)=C(/N)Br >> C=C.CC(C)=C(N)C(N)Br  19
CCC(C)(C)/C(N)=C(/N)Br >> CCC(C)(C)C(N)(Br)C=N  -5